Computed reactions, easiest found (electronic energies, gas phase; reactants and products apart; closed-shell steps only; machine-learned potential)

reaction, reaction energy, barrier (kcal/mol)
CC#CC(=N)C(C)(F)NC>>CC#CC(=N)/C(C)=N/C.F  11.8 ± 0.7  38.8 ± 0.7
CC#CC(=N)C(C)(F)NC>>CC#CC(=N)/C(C)=N\C.F  15.0 ± 0.7  47.0 ± 0.7
CC#CC(=N)C(C)(F)NC>>C/N=C(/C)F.CC=C=C=N  27.4 ± 0.7  62.1 ± 0.7
CC#CC(=N)C(C)(F)NC>>C=C(F)NC.CC=C=C=N  36.6 ± 0.7  68.8 ± 0.7
CC#CC(=N)C(C)(F)NC>>CNC1(F)CC(C)=CC1=N  -33.0 ± 0.7  78.5 ± 0.7
CC#CC(=N)C(C)(F)NC>>CC1=CC(=N)C(C)(F)N1C  -33.5 ± 0.7  79.3 ± 2.1
C=C=C(CS)CBC>>C=S.CBCC#CC  23.7 ± 0.6  38.5 ± 0.6
C=C=C(CS)CBC>>C=C(CS)C1CB1C  -4.6 ± 0.6  53.2 ± 0.6
C=C=C(CS)CBC>>CBCC1=C(C)SC1  -20.0 ± 0.6  54.6 ± 2.1
CCC1C=NC1.COB1C=C1C>>CC[C@@H]1C=[N+]([C@@H]2[B-](OC)=C2C)C1  19.6 ± 0.8  25.0 ± 0.8
CCC1C=NC1.COB1C=C1C>>C=C1B(OC)[C@@H]1[C@@H]1NC[C@H]1CC  -5.1 ± 0.8  32.9 ± 0.9
CCC1C=NC1.COB1C=C1C>>CC[C@@H]1C=N[C@@H]1[C@]1(C)CB1OC  -18.0 ± 0.8  37.0 ± 0.9
CCC1C=NC1.COB1C=C1C>>CC[C@@H]1C=N[C@H]1CC(C)=BOC  -6.2 ± 0.8  73.8 ± 0.9
CCC1C=NC1.COB1C=C1C>>CCCC/N=C\C1=C(C)B1OC  -31.4 ± 0.8  99.6 ± 0.8
C/C(Cl)=C(\C=C=O)N(O)CO>>C=C(Cl)/C(=C\C=O)N(O)CO  0.8 ± 0.8  36.7 ± 0.8
C/C(Cl)=C(\C=C=O)N(O)CO>>CC(Cl)C1=CC(=O)OCN1O  -31.1 ± 0.8  63.4 ± 0.8
C/C(Cl)=C(\C=C=O)N(O)CO>>CC(Cl)c1cc(=O)on1CO  -39.6 ± 0.8  73.2 ± 0.8
CCC(C)(C)C(C)(OC)OC>>C=C(OC)C(C)(C)CC.CO  14.4 ± 0.4  58.3 ± 0.5
CCC(C)(C)C(C)(OC)OC>>C=O.CCC(C)(C)C(C)OC  13.8 ± 0.4  80.5 ± 0.5
NC(N)CCCF>>N.N=CCCCF  12.7 ± 0.5  56.5 ± 0.5
NC(N)CCCF>>C=CCC(N)N.F  13.2 ± 0.5  62.3 ± 0.5
NC(N)CCCF>>F.NC1CCCN1  3.1 ± 0.5  65.5 ± 0.5
NC(N)CCCF>>N.N/C=C\CCF  13.4 ± 0.5  74.2 ± 0.5
NC(N)CCCF>>F.NC(N)C1CC1  18.2 ± 0.5  78.4 ± 0.5
O=C1C2=C(C[SiH2]O2)N1F>>O=C=C1O[SiH2]C/C1=N\F  -12.2 ± 0.6  10.9 ± 0.7
O=C1C2=C(C[SiH2]O2)N1F>>O=C1N=C2C[SiH2]OC12F  -55.1 ± 0.6  21.3 ± 0.8
O=C1C2=C(C[SiH2]O2)N1F>>O=C1N2[C@@]3(F)C[SiH2]O[C@@]123  -40.4 ± 0.6  25.5 ± 0.6
O=C(F)C12C=C(Br)CN1C2>>O=C(F)C1=CC(Br)=CNC1  -23.3 ± 0.7  45.6 ± 0.7
O=C(F)C12C=C(Br)CN1C2>>O=C(F)C1=CC(Br)C=NC1  -22.3 ± 0.7  47.1 ± 0.7
O=C(F)C12C=C(Br)CN1C2>>O=C(F)C1=CC(Br)CN=C1  -22.7 ± 0.7  55.0 ± 0.8
O=C(F)C12C=C(Br)CN1C2>>FC12C=C(Br)CN1C2.[C-]#[O+]  17.2 ± 0.7  94.8 ± 0.7